Calculated reactions, lowest barriers found (gas phase, no zero-point energy; closed-shell steps only; from a machine-learned potential)

N[C@H]1CNO[C@H]1O

| product | barrier (kcal/mol) | reaction energy (kcal/mol) |
|---|---|---|
| NC(C=O)CNO | 41.8 ± 0.5 | 7.2 ± 0.5 |
| NCC(N)C(=O)O | 62.4 ± 2.1 | -51.1 ± 0.5 |